Loss of isocyanic acid, calculated (gas phase, electronic energies; products apart; closed-shell steps only; from a machine-learned potential, ±3 kJ/mol)

reaction energy, barrier in kJ/mol
O=C=NC(O)(F)CO | N=C=O.O=C(F)CO | +19 | 212
NC(=O)CSC(=O)C[SiH3] | CSC(=O)C[SiH3].N=C=O | +73 | 367
NC(=O)CSC(=O)CC1CC1 | CSC(=O)CC1CC1.N=C=O | +73 | 369
N=NC(CN)C(=N)O | N=C=O.NC/C=N/N | -6 | 120
NC(=O)CSC(=O)CC1CC1 | N=C=O.[CH2-]/[S+]=C(\O)CC1CC1 | +316 | 309